Addition: 15 computed examples (gas phase, no zero-point energy; relative to separate molecules; closed-shell steps only; from a machine-learned potential, ±0.8 kcal/mol)

reaction energy in kcal/mol
C=C=CC#CS.O=CC(O)O>>C=C=CC(=C=S)C(O)C(O)O  -32.8
C/C(=C\S)ON.C=C1C(=O)C1P>>C[C@@](C=S)(C[C@H]1C(=O)[C@H]1P)ON  -31.7
C=CN/N=C\O.OC(O)=CF>>O=C(O)C(F)CCN/N=C\O  -52.1
N=CNC#CO.NC1C=C(F)C1>>N=CN=C=C(O)[C@]1(F)C[C@@H](N)C1  -43.5
C[C@@H]1[C@H](O)[C@@H]1Cl.O=C=C(O)Cl>>C[C@H]1[C@@H](Cl)[C@H]1OC(=O)[C@H](O)Cl  -54.4
C#CC(C)(F)Br.C/C=C(\C)SN>>C=C[C@@](C)(SN)C(=C)[C@@](C)(F)Br  -34.9
C/N=C/CO.O=C1CCC1>>CNC(CO)OC1=CCC1  0.2
CS/C(S)=C\F.ONCPCS>>CSC(S)(CF)SCPCNO  -21.2
C#CSCCO.C=NCC#CC>>C=NC=C=C(C)C(=C)SCCO  -43.6
CC(C#N)CN.NSC=O>>CC(=C=NC(O)SN)CN  20.4
CCC(N)(O)O.N=CCOCO>>CCC(O)(O)NC(N)COCO  -16.5
FC1(F)[C@@H]2C[C@@H]21.O=C(Br)C#CF>>OC(Br)=C=C(F)C1[C@@H]2[C@@H]1C2(F)F  -24.1
CNN1CC=N1.ON1N=CN1OP>>CNN1CC(PON2C=NN2O)N1  -24.1
CC1(F)N=C1N.O/C=N/C(S)Cl>>C[C@@]1(F)C(=N)N1N(CO)[C@H](S)Cl  24.9
C[SiH2]C(O)O.NCOC(=O)F>>NCOC(O)(F)C[SiH2]C(O)O  2.1